Isomers, calculated energies in kcal/mol (electronic energies, gas phase; best shapes found)

isomer,energy
CC1=C(C=O)CS[SiH](N)C1,0.0
C=C(C)C1CS[SiH2]NC1=O,4.7 ± 0.7
CC1=C(C=O)CS[SiH2]NC1,22.8 ± 0.7
C=C(C)C1(C=O)CS[SiH2]N1,25.5 ± 0.7
C=C(C)C(=C=O)CS[SiH2]N,30.9 ± 0.7
C[C@@]12C[C@]1(CS[SiH2]N)C2=O,52.9 ± 0.7

isomer,energy
O=C1CNO1,0.0
O=C=CNO,20.2 ± 0.3
OC1=CNO1,33.0 ± 0.4
OC12CN1O2,42.5 ± 0.3

isomer,energy
C=NNC(=O)C(=C)C=O,0.0
C=C1C(O)=NN=CC1O,6.2 ± 0.6
C=C1C(=O)N=NCC1O,14.5 ± 0.6
C[C@@]12O[C@@H]1CN=NC2=O,21.2 ± 0.7
C=C(C=O)C(=O)/N=N\C,22.9 ± 0.6
C=CC(=O)/N=N\CC=O,25.7 ± 0.7
C[C@@]12C(=O)N1N=C[C@H]2O,26.1 ± 0.6
C=C=C(O)/N=N\CC=O,56.1 ± 0.6

isomer,energy
CBOC(C)C1=CC1,0.0
CBOCCC1=CC1,0.9 ± 0.6
BOCC(C)C1=CC1,12.2 ± 0.6
C[BH2-][O+]1CC1C1=CC1,66.5 ± 0.6

isomer,energy
CC(=O)C(C)C(C)=P,0.0
C=C(P)CCC(C)=O,2.8 ± 0.6
CC(=O)[C@@H]1C[C@@]1(C)P,5.1 ± 0.6
C=C(P)C/C=C(/C)O,12.6 ± 0.6
C=C(O)[C@@H]1C[C@@]1(C)P,18.8 ± 0.6
C/C(O)=C1/CC1(C)P,25.9 ± 0.6

isomer,energy
NC(=O)N1C=CNC=C1,0.0
N=C(O)N1C=CNC=C1,15.9 ± 0.6
NC(=O)[N+]1=CCN=C[CH-]1,23.6 ± 0.9
N=C([O-])N1C=C[NH+]=CC1,34.8 ± 0.9